Calculated relative energies of isomers, kcal/mol (gas phase, electronic energies; best shapes found; ±0.6 kcal/mol)

| isomer | energy |
|---|---|
| CCP(O)NC1CCCC1 | 0 |
| CCP(O)N1CCCC1C | 2 |
| CCP(O)N1CCCCC1 | 6 |
| C=CCCCNP(O)CC | 16 |

| isomer | energy |
|---|---|
| CC(=O)C(=C=S)C(C)C | 0 |
| C/C(O)=C1/C(=S)CC1C | 2 |
| CC(=O)C1=C(S)CC1C | 5 |
| C=C(S)/C(=C/C)C(C)=O | 6 |
| C/C(O)=C1/C(S)=CC1C | 21 |
| C=CCC(S)=C=C(C)O | 32 |

| isomer | energy |
|---|---|
| CO/C(=C/CC(C)=O)CN | 0 |
| C=C/C(OC)=C(\C)OCN | 19 |
| COC1=CCC1(C)OCN | 23 |
| CO[C@@H]1CC[C@@]1(C)O[C]N | 33 |

| isomer | energy |
|---|---|
| CC1=CCC(C)/C1=C/Br | 0 |
| C=C1CCC(C)/C1=C\Br | 3 |
| C=C1CCC(C)/C1=C/Br | 5 |
| C=C1CC(CC)/C1=C\Br | 26 |
| C/C=C/CC(C)=C=CBr | 34 |
| CC[C@@H]1C[C@]1(C)C#CBr | 46 |